Calculated relative energies of isomers, eV (gas phase, electronic energies; best shapes found; machine-learned potential)

isomer,energy
C[C@H]1CSCC[C@@]1(C)Br,0.00
C[C@@H]1SC[C@H](C)[C@]1(C)Br,0.04 ± 0.03
C[C@H]1CS[C@H](C)[C@@]1(C)Br,0.08 ± 0.03
C=C[C@@](C)(Br)[C@@H](C)CS,1.02 ± 0.03

isomer,energy
C/C=C1\C=CC1C,0.00
CC=C=C/C=C/C,0.06 ± 0.01
CC1C=CC12CC2,0.47 ± 0.01

isomer,energy
CCC(BN)CC,0.00
BNC(CC)CC,0.41 ± 0.02
CCC1(CC)[BH2-][NH2+]1,1.49 ± 0.02
[BH3-][NH+]=C(CC)CC,1.50 ± 0.02

isomer,energy
CC(=N)CC(C)=O,0.00
C=C(C)/N=C(/C)O,0.17 ± 0.02
C=C(C)/N=C(\C)O,0.18 ± 0.02
CC1=NC(C)(O)C1,0.69 ± 0.02

isomer,energy
CCC(F)(CC)NP,0.00
CC[C@@H](F)[C@@H](C)NP,0.32 ± 0.02
CC[C-](CC)N[PH2+]F,1.19 ± 0.02

isomer,energy
C/C=C/N(C)C(C)=C=C=S,0.00
C/C=C/SC#C/C(C)=N/C,0.62 ± 0.03
CC1=C=C2S[C@@H]2[C@@H](C)N1C,1.53 ± 0.03

isomer,energy
O=C=C=C/C=C\S,0.00
O=C1SC=C2CC12,0.12 ± 0.02
O=C=C1CC1C=S,0.34 ± 0.02
O=C1SCC2C=C12,0.46 ± 0.02
O=C1SCC2=C1C2,0.72 ± 0.02
O=C=C1C/C1=C\S,0.79 ± 0.02
[O-]C1=C2CC2C=[S+]1,0.85 ± 0.02